[1,3] shift of a group, calculated barrier (electronic energies, gas phase; closed-shell steps only)

(barrier; kcal/mol)
CCC1CC=C1SN=O → CC[C@@H]1C[C@@H](N=O)C1=S: 14.4 ± 0.6
NN=C=NC(=O)Cl → N/N=C(/Cl)N=C=O: 24.3 ± 0.5
C=C(S)C(=C)C(=C)OCl → C=C(S)C(=C)C(=O)CCl: 27.3 ± 2.1
O=C=NC(=S)N=C=O → O=C=NC(=O)N=C=S: 35.4 ± 0.6
C=C(C#CCB(C)O)N=O → C=C=C=C(CB(C)O)N=O: 47.7 ± 0.7
OP1C2=CC[C@@H](CO2)[C@H]1F → O=C1[C@H]2C[C@H](C2)[C@@H](F)P1O: 49.7 ± 2.1
C=C(O)C1(CC)CC1 → CCC1=C(O)CCC1: 56.0 ± 2.0
CC(=S)N(C)F → CS/C(C)=N/F: 56.9 ± 0.5
CC1=COC(C)(Br)C1 → C[C@@]1(Br)C[C@@]1(C)C=O: 60.9 ± 2.1
CCC#CN(C=N)CCl → CCC(=C=NCCl)C=N: 71.1 ± 0.6